Computed reactions, easiest found (electronic energies, gas phase; products apart; machine-learned potential, ±0.7 kcal/mol)

CC(N)(CC(=O)Cl)OCN

| product | reaction energy (kcal/mol) | barrier (kcal/mol) | kind |
|---|---|---|---|
| CC1(OCN)CC(=O)N1.Cl | 13 | 34 | loss of hydrogen chloride |
| C=N.CC(N)(O)CC(=O)Cl | 15 | 53 |  |
| CC(=N)CC(=O)Cl.NCO | 14 | 57 |  |
| C=C(CC(=O)Cl)OCN.N | 18 | 77 | loss of ammonia |
| CC(N)(/C=C(\O)Cl)OCN | 16 | 84 | [1,3] hydrogen shift |